Easiest reactions found, calculated (electronic energies, gas phase; reactants and products apart)

Reactant: C=[O+][O-].Nc1ccc([SiH2]Cl)cc1
Product: N=C1C=CC([SiH2]Cl)=CC1COO
Barrier: 0.10 ± 0.04 eV
Reaction energy: -1.03 ± 0.04 eV

Reactant: C=[O+][O-].Nc1ccc([SiH2]Cl)cc1
Product: N[C@@]12C=CC([SiH2]Cl)=C[C@@H]1COO2
Barrier: 0.18 ± 0.04 eV
Reaction energy: -1.48 ± 0.04 eV

Reactant: C=[O+][O-].Nc1ccc([SiH2]Cl)cc1
Product: NC1=CC=C([SiH2]Cl)[C@@H]2OOC[C@H]12
Barrier: 0.20 ± 0.04 eV
Reaction energy: -1.54 ± 0.04 eV

Reactant: C=[O+][O-].Nc1ccc([SiH2]Cl)cc1
Product: NC1=C[C@@H]2OOC[C@]2([SiH2]Cl)C=C1
Barrier: 0.23 ± 0.04 eV
Reaction energy: -1.37 ± 0.04 eV

Reactant: C=[O+][O-].Nc1ccc([SiH2]Cl)cc1
Product: NC1=C[C@@H]2COO[C@]2([SiH2]Cl)C=C1
Barrier: 0.28 ± 0.04 eV
Reaction energy: -1.23 ± 0.04 eV

Reactant: C=[O+][O-].Nc1ccc([SiH2]Cl)cc1
Product: NC1=CC=C([SiH2]Cl)[C@@H]2COO[C@H]12
Barrier: 0.28 ± 0.04 eV
Reaction energy: -1.61 ± 0.04 eV

Reactant: C=[O+][O-].Nc1ccc([SiH2]Cl)cc1
Product: N[C@@]12C=CC([SiH2]Cl)=C[C@@H]1OOC2
Barrier: 0.58 ± 0.04 eV
Reaction energy: -1.17 ± 0.04 eV

Reactant: C=[O+][O-].Nc1ccc([SiH2]Cl)cc1
Product: C=O.NC1=CC=C([SiH2]Cl)[C@@H]2O[C@H]12
Barrier: 0.62 ± 0.04 eV
Reaction energy: -2.26 ± 0.04 eV

Reactant: O=CO.O=C[SiH2]Cl
Product: O=COC(O)[SiH2]Cl
Barrier: 0.38 ± 0.02 eV
Reaction energy: -0.65 ± 0.02 eV

Reactant: O=CO.O=C[SiH2]Cl
Product: O[C@@H]1O[SiH2][C@H](Cl)O1
Barrier: 0.58 ± 0.02 eV
Reaction energy: -0.30 ± 0.02 eV

Reactant: O=CO.O=C[SiH2]Cl
Product: O=C[SiH2]OC(O)Cl
Barrier: 1.05 ± 0.02 eV
Reaction energy: 0.20 ± 0.02 eV

Reactant: O=CO.O=C[SiH2]Cl
Product: O=C[SiH](Cl)OCO
Barrier: 1.46 ± 0.02 eV
Reaction energy: -1.29 ± 0.02 eV

Reactant: O=CO.O=C[SiH2]Cl
Product: O=CO[SiH](Cl)C=O.[H][H]
Barrier: 1.77 ± 0.02 eV
Reaction energy: -0.77 ± 0.02 eV

Reactant: C=CC[SiH2]Cl.O=CO
Product: C=CCC(O)O[SiH2]Cl
Barrier: 1.15 ± 0.02 eV
Reaction energy: -1.08 ± 0.02 eV

Reactant: C=CC[SiH2]Cl.O=CO
Product: C=CC[SiH2]OC(O)Cl
Barrier: 1.22 ± 0.02 eV
Reaction energy: 0.24 ± 0.02 eV

Reactant: C=CC[SiH2]Cl.O=CO
Product: CC(C[SiH2]Cl)OC=O
Barrier: 1.39 ± 0.02 eV
Reaction energy: -0.79 ± 0.02 eV

Reactant: C=CC[SiH2]Cl.O=CO
Product: OC(O)C/C=C/[SiH2]Cl
Barrier: 1.65 ± 0.02 eV
Reaction energy: -0.13 ± 0.02 eV

Reactant: C=CC[SiH2]Cl.O=CO
Product: C=CC[SiH](Cl)OCO
Barrier: 1.68 ± 0.02 eV
Reaction energy: -1.34 ± 0.02 eV

Reactant: C=CC[SiH2]Cl.O=CO
Product: C=CC.O=CO[SiH2]Cl
Barrier: 1.76 ± 0.03 eV
Reaction energy: -0.87 ± 0.02 eV

Reactant: C=CC[SiH2]Cl.O=CO
Product: C=CC[SiH](Cl)OC=O.[H][H]
Barrier: 1.83 ± 0.02 eV
Reaction energy: -0.80 ± 0.02 eV

Reactant: C=CC[SiH2]Cl.O=CO
Product: O=COCCC[SiH2]Cl
Barrier: 2.46 ± 0.02 eV
Reaction energy: -0.63 ± 0.02 eV

Reactant: CS[SiH2]Cl.O=CO
Product: CSC=O.O[SiH2]Cl
Barrier: 1.34 ± 0.02 eV
Reaction energy: -0.28 ± 0.02 eV

Reactant: CS[SiH2]Cl.O=CO
Product: CS[SiH](Cl)OC=O.[H][H]
Barrier: 1.75 ± 0.02 eV
Reaction energy: -0.73 ± 0.02 eV

Reactant: CS[SiH2]Cl.O=CO
Product: C=O.CS[SiH](O)Cl
Barrier: 1.75 ± 0.02 eV
Reaction energy: -0.74 ± 0.02 eV

Reactant: FC[SiH2]Cl.O=CO
Product: OC(Cl)O[SiH2]CF
Barrier: 1.03 ± 0.02 eV
Reaction energy: 0.23 ± 0.02 eV

Reactant: FC[SiH2]Cl.O=CO
Product: OCO[SiH](Cl)CF
Barrier: 1.16 ± 0.02 eV
Reaction energy: -1.35 ± 0.02 eV

Reactant: FC[SiH2]Cl.O=CO
Product: O=CCl.O[SiH2]CF
Barrier: 1.61 ± 0.02 eV
Reaction energy: 0.52 ± 0.02 eV

Reactant: FC[SiH2]Cl.O=CO
Product: C=O.O[SiH](Cl)CF
Barrier: 1.70 ± 0.02 eV
Reaction energy: -0.75 ± 0.02 eV

Reactant: FC[SiH2]Cl.O=CO
Product: OC(CF)O[SiH2]Cl
Barrier: 1.81 ± 0.02 eV
Reaction energy: -1.36 ± 0.02 eV

Reactant: Cl[SiH2]Cl.O=CO
Product: OC(Cl)O[SiH2]Cl
Barrier: 1.19 ± 0.02 eV
Reaction energy: 0.15 ± 0.02 eV

Reactant: Cl[SiH2]Cl.O=CO
Product: Cl.O=CO[SiH2]Cl
Barrier: 1.42 ± 0.02 eV
Reaction energy: 0.10 ± 0.02 eV

Reactant: Cl[SiH2]Cl.O=CO
Product: OCO[SiH](Cl)Cl
Barrier: 1.56 ± 0.02 eV
Reaction energy: -1.39 ± 0.02 eV

Reactant: Cl[SiH2]Cl.O=CO
Product: O=CO[SiH](Cl)Cl.[H][H]
Barrier: 1.90 ± 0.02 eV
Reaction energy: -0.74 ± 0.02 eV

Reactant: Cl[SiH2]Cl.O=CO
Product: C=O.O[SiH](Cl)Cl
Barrier: 1.92 ± 0.02 eV
Reaction energy: -0.81 ± 0.02 eV

Reactant: Cl[SiH2]Oc1ccccc1.O=CO
Product: OCO[SiH](Cl)Oc1ccccc1
Barrier: 1.36 ± 0.04 eV
Reaction energy: -1.41 ± 0.04 eV

Reactant: Cl[SiH2]Oc1ccccc1.O=CO
Product: O=CO[SiH](Cl)Oc1ccccc1.[H][H]
Barrier: 1.83 ± 0.04 eV
Reaction energy: -0.77 ± 0.04 eV

Reactant: Cl[SiH2]Oc1ccccc1.O=CO
Product: O=COC1C=CC=C(O[SiH2]Cl)C1
Barrier: 2.18 ± 0.04 eV
Reaction energy: 0.77 ± 0.04 eV

Reactant: Cl[SiH2]Oc1ccccc1.O=CO
Product: O=COC1C=CC(O[SiH2]Cl)=CC1
Barrier: 2.36 ± 0.04 eV
Reaction energy: 0.80 ± 0.04 eV

Reactant: Cl[SiH2]Oc1ccccc1.O=CO
Product: O=COC1CC=CC=C1O[SiH2]Cl
Barrier: 2.36 ± 0.04 eV
Reaction energy: 0.79 ± 0.04 eV

Reactant: Cl[SiH2]Oc1ccccc1.O=CO
Product: O[C@@H]1O[C@@H]2C=C[C@H]1C(O[SiH2]Cl)=C2
Barrier: 2.36 ± 0.04 eV
Reaction energy: 1.60 ± 0.04 eV

Reactant: Cl[SiH2]Oc1ccccc1.O=CO
Product: O=C(O)C1C=CCC=C1O[SiH2]Cl
Barrier: 2.69 ± 0.04 eV
Reaction energy: 0.30 ± 0.04 eV

Reactant: CC(=O)N[SiH2]Cl.O=CO
Product: CC(=O)N[SiH](Cl)OCO
Barrier: 1.09 ± 0.03 eV
Reaction energy: -1.53 ± 0.03 eV

Reactant: CC(=O)N[SiH2]Cl.O=CO
Product: CC(=O)N[SiH2]O.O=CCl
Barrier: 1.73 ± 0.03 eV
Reaction energy: 0.38 ± 0.03 eV

Reactant: CC(=O)N[SiH2]Cl.O=CO
Product: CC(=O)N[SiH](Cl)OC=O.[H][H]
Barrier: 1.91 ± 0.03 eV
Reaction energy: -0.81 ± 0.03 eV

Reactant: CS(=O)(=O)[SiH2]Cl.O=CO
Product: CS(=O)(=O)[SiH](Cl)OC=O.[H][H]
Barrier: 1.60 ± 0.03 eV
Reaction energy: -0.77 ± 0.03 eV

Reactant: CS(=O)(=O)[SiH2]Cl.O=CO
Product: C=S(=O)(OC(O)O)[SiH2]Cl
Barrier: 2.04 ± 0.03 eV
Reaction energy: 1.90 ± 0.03 eV

Reactant: Cl[SiH2]c1ccncc1.O=CO
Product: OCO[SiH](Cl)c1ccncc1
Barrier: 1.49 ± 0.03 eV
Reaction energy: -1.37 ± 0.03 eV

Reactant: Cl[SiH2]c1ccncc1.O=CO
Product: C=O.O[SiH](Cl)c1ccncc1
Barrier: 1.80 ± 0.03 eV
Reaction energy: -0.78 ± 0.03 eV

Reactant: Cl[SiH2]c1ccncc1.O=CO
Product: O[C@@H]1O[C@H]2C=C([SiH2]Cl)[C@@H]1C=N2
Barrier: 1.97 ± 0.03 eV
Reaction energy: 1.10 ± 0.03 eV

Reactant: Cl[SiH2]c1ccncc1.O=CO
Product: O[C@@H]1O[C@@H]2C=N[C@H]1C=C2[SiH2]Cl
Barrier: 2.12 ± 0.03 eV
Reaction energy: 1.20 ± 0.03 eV

Reactant: Cl[SiH2]c1ccncc1.O=CO
Product: O=CO[C@@H]1C=NC=C[C@H]1[SiH2]Cl
Barrier: 2.23 ± 0.03 eV
Reaction energy: 0.79 ± 0.03 eV

Reactant: Cl[SiH2]c1ccncc1.O=CO
Product: O=COC1CC([SiH2]Cl)=CC=N1
Barrier: 2.26 ± 0.03 eV
Reaction energy: 0.58 ± 0.03 eV

Reactant: Cl[SiH2]c1ccncc1.O=CO
Product: O=C(O)C1C=NCC=C1[SiH2]Cl
Barrier: 2.30 ± 0.03 eV
Reaction energy: 0.18 ± 0.03 eV

Reactant: O=C(O)C[SiH2]Cl.O=CO
Product: O=C(O)C[SiH2]O.O=CCl
Barrier: 1.43 ± 0.03 eV
Reaction energy: 0.42 ± 0.03 eV

Reactant: O=C(O)C[SiH2]Cl.O=CO
Product: O/C(=C/[SiH2]Cl)OC(O)O
Barrier: 1.71 ± 0.03 eV
Reaction energy: 0.89 ± 0.03 eV

Reactant: O=C(O)C[SiH2]Cl.O=CO
Product: O=COC(O)(O)C[SiH2]Cl
Barrier: 1.82 ± 0.03 eV
Reaction energy: 0.14 ± 0.03 eV

Reactant: C#[N+][O-].[SiH3][SiH2]Cl
Product: C=NO[SiH]([SiH3])Cl
Barrier: 0.72 ± 0.02 eV
Reaction energy: -2.63 ± 0.02 eV

Reactant: C#[N+][O-].[SiH3][SiH2]Cl
Product: C=NO[SiH2][SiH2]Cl
Barrier: 0.85 ± 0.02 eV
Reaction energy: -2.45 ± 0.02 eV

Reactant: C#[N+][O-].[SiH3][SiH2]Cl
Product: [SiH3]O/N=C\[SiH2]Cl
Barrier: 0.98 ± 0.02 eV
Reaction energy: -2.57 ± 0.02 eV

Reactant: C#[N+][O-].[SiH3][SiH2]Cl
Product: O=NC([SiH3])[SiH2]Cl
Barrier: 1.09 ± 0.02 eV
Reaction energy: -1.14 ± 0.02 eV

Reactant: C#[N+][O-].[SiH3][SiH2]Cl
Product: O/N=C\[SiH2][SiH2]Cl
Barrier: 1.12 ± 0.02 eV
Reaction energy: -1.76 ± 0.02 eV

Reactant: C#[N+][O-].[SiH3][SiH2]Cl
Product: O/N=C\[SiH]([SiH3])Cl
Barrier: 1.16 ± 0.02 eV
Reaction energy: -1.77 ± 0.02 eV

Reactant: C#[N+][O-].[SiH3][SiH2]Cl
Product: [SiH3][SiH2]O/N=C\Cl
Barrier: 1.19 ± 0.02 eV
Reaction energy: -0.92 ± 0.02 eV

Reactant: C#[N+][O-].[SiH3][SiH2]Cl
Product: C#N.[SiH3][SiH2]OCl
Barrier: 2.09 ± 0.02 eV
Reaction energy: -0.20 ± 0.02 eV